Easiest reactions found, calculated (electronic energies, gas phase; products apart; closed-shell steps only; from a machine-learned potential, ±0.6 kcal/mol)

{"reactant": "CCC(C)(C)C#CC=C=O", "reactions_kcal_mol": [{"product": "C#C[C@@H]1[C@H](C)C1(C)C.[C-]#[O+]", "barrier": 79, "reaction_energy": 8, "type": "loss of carbon monoxide"}, {"product": "C#C[C@@H]1[C@@H](C)C1(C)C.[C-]#[O+]", "barrier": 80, "reaction_energy": 8, "type": "loss of carbon monoxide"}, {"product": "CC1(C)C=C=CC(=O)CC1", "barrier": 84, "reaction_energy": -10}, {"product": "C#C/C(C)=C(\\C)CC.[C-]#[O+]", "barrier": 84, "reaction_energy": 0, "type": "loss of carbon monoxide"}, {"product": "CCC(C)(C)C#CC#CO", "barrier": 86, "reaction_energy": 27}, {"product": "C#CC=C=O.CC=C(C)C", "barrier": 99, "reaction_energy": 26}]}

{"reactant": "CCN(C)C1(S)NS1", "reactions_kcal_mol": [{"product": "CCN(C)C(=S)NS", "barrier": 6, "reaction_energy": -25}, {"product": "CC[NH+](C)C1([S-])NS1", "barrier": 27, "reaction_energy": 8, "type": "[1,3] hydrogen shift"}, {"product": "CC[NH+](C)C1(S)[N-]S1", "barrier": 49, "reaction_energy": 33, "type": "[1,3] hydrogen shift"}]}

{"reactant": "C/N=C1\\CC(=O)C[SiH2]1", "reactions_kcal_mol": [{"product": "C=N[C@@]12C[C@]1(O)C[SiH2]2", "barrier": 55, "reaction_energy": 34}, {"product": "CNC1=[SiH]CC(=O)C1", "barrier": 58, "reaction_energy": 17, "type": "[1,3] hydrogen shift"}, {"product": "C/N=C1\\CC(O)=C[SiH2]1", "barrier": 66, "reaction_energy": 5, "type": "[1,3] hydrogen shift"}, {"product": "C=NC(=C)[SiH2]CC=O", "barrier": 76, "reaction_energy": 16}, {"product": "C=[SiH]/C(CC=O)=N/C", "barrier": 78, "reaction_energy": 40}, {"product": "C/N=C(\\C)[SiH2]C=C=O", "barrier": 85, "reaction_energy": 10}]}